Calculated reaction path (gas phase, no zero-point energy; machine-learned potential, ±0.6 kcal/mol)

O=C(Cl)c1cc[nH]n1 → O=C(Cl)c1ccn[nH]1 ([1,5] hydrogen shift)

Start (Å)
O -1.2 -1.1 -2.3
C -1.3 -1.1 -1.1
Cl -2.6 -2.0 -0.3
C -0.4 -0.3 -0.2
C 0.7 0.4 -0.7
C 1.2 0.9 0.5
N 0.4 0.5 1.5
N -0.6 -0.3 1.1
H 1.0 0.6 -1.7
H 2.0 1.6 0.7
H 0.5 0.6 2.5

Saddle point (Å), 52.7 kcal/mol above the start
O -1.4 -0.9 -2.2
C -1.4 -0.9 -1.0
Cl -2.8 -1.6 -0.1
C -0.4 -0.3 -0.2
C 0.8 0.3 -0.6
C 1.4 0.8 0.5
N 0.8 0.3 1.6
N -0.4 -0.4 1.2
H 1.0 0.5 -1.7
H 2.3 1.3 0.6
H -0.4 0.6 1.9

Product (Å), -0.6 kcal/mol from the start
O -1.6 -0.6 -2.2
C -1.5 -0.6 -1.0
Cl -2.8 -1.2 0.0
C -0.3 -0.1 -0.2
C 0.9 0.4 -0.7
C 1.6 0.6 0.5
N 0.9 0.4 1.6
N -0.3 -0.1 1.1
H 1.2 0.5 -1.7
H 2.6 1.1 0.6
H -1.0 -0.4 1.8

Bond lengths, start to saddle to product (Å; atoms in order): N7-H11 1.00, 1.24, 2.03; N8-H11 2.01, 1.24, 1.01


C[N+](C)([O-])CCO → C=CO.CN(C)O

Start (Å)
C 0.4 0.1 1.6
N 0.4 0.3 0.1
C 0.8 1.8 -0.1
O 1.4 -0.4 -0.5
C -0.9 0.0 -0.5
C -0.9 -1.4 -1.1
O -0.4 -2.3 -0.2
H -0.3 0.7 2.0
H 0.1 -1.0 1.7
H 1.4 0.2 1.9
H 1.7 1.9 0.4
H -0.0 2.4 0.3
H 0.9 1.9 -1.2
H -1.1 0.7 -1.3
H -1.7 0.1 0.3
H -2.0 -1.7 -1.3
H -0.4 -1.4 -2.0
H 0.6 -2.1 -0.2

Saddle point (Å), 33.9 kcal/mol above the start
C 0.8 0.3 1.6
N 0.5 0.4 0.1
C 0.7 1.8 -0.3
O 1.3 -0.4 -0.6
C -1.3 -0.2 -0.3
C -1.0 -1.4 -1.0
O -1.1 -2.6 -0.2
H 0.1 0.9 2.1
H 0.6 -0.8 1.8
H 1.8 0.5 1.8
H 1.7 2.2 -0.1
H -0.0 2.4 0.2
H 0.5 1.9 -1.4
H -1.6 0.7 -0.9
H -1.7 -0.2 0.7
H -1.3 -1.5 -2.0
H 0.4 -1.0 -1.0
H -0.4 -3.1 -0.4

Product (Å), +3.7 kcal/mol from the start
C 1.0 0.7 2.0
N 0.5 1.0 0.6
C 1.0 2.2 0.1
O 1.1 -0.0 -0.2
C -1.9 -0.9 -1.0
C -1.4 -2.1 -1.5
O -1.2 -3.2 -0.7
H 0.6 1.5 2.6
H 0.6 -0.2 2.3
H 2.1 0.7 2.0
H 2.1 2.3 0.1
H 0.6 3.0 0.8
H 0.6 2.4 -0.9
H -2.1 -0.1 -1.7
H -2.1 -0.8 0.0
H -1.2 -2.2 -2.6
H 0.3 -0.5 -0.6
H -0.8 -3.9 -1.3

Bond lengths, start to saddle to product (Å; atoms in order): N2-C5 1.51, 1.99, 3.47; C6-H17 1.09, 1.41, 2.56; O4-H17 2.61, 1.20, 0.96


C=C[C@H](ON)[C@H]1OCNS1 → C/C=C/C1OCNS1.N=O

Start (Å)
C -1.5 0.0 2.2
C -0.2 -0.0 1.8
C 0.2 -0.5 0.4
O 1.1 -1.5 0.5
N 0.6 -2.8 1.0
C 0.9 0.6 -0.3
O 1.2 0.3 -1.7
C 0.2 0.9 -2.6
N -0.0 2.3 -2.1
S -0.3 2.1 -0.4
H -1.7 0.4 3.2
H -2.3 -0.3 1.5
H 0.6 0.2 2.4
H -0.7 -0.8 -0.2
H -0.2 -3.0 0.3
H 0.1 -2.5 1.8
H 1.8 0.9 0.2
H -0.7 0.4 -2.5
H 0.7 0.9 -3.6
H 0.8 2.8 -2.3

Saddle point (Å), 46.1 kcal/mol above the start
C -1.3 -1.2 2.1
C -0.5 -0.1 1.6
C -0.3 0.0 0.3
O 0.6 -2.1 0.1
N 0.3 -2.8 1.1
C 0.6 1.0 -0.3
O 1.2 0.6 -1.5
C 0.5 1.2 -2.6
N 0.3 2.6 -2.3
S -0.3 2.6 -0.7
H -1.4 -1.3 3.2
H -2.2 -1.4 1.6
H 0.2 0.3 2.3
H -1.0 -0.4 -0.4
H -0.7 -2.3 1.7
H 1.1 -2.6 1.8
H 1.4 1.2 0.4
H -0.4 0.7 -2.8
H 1.2 1.1 -3.5
H 1.2 3.1 -2.3

Product (Å), +15.5 kcal/mol from the start
C -1.6 -1.2 2.6
C -0.6 -0.3 2.0
C -0.5 0.1 0.7
O 0.8 -2.2 -2.5
N 1.1 -2.6 -1.4
C 0.5 1.0 0.2
O 1.2 0.4 -0.9
C 0.7 1.0 -2.2
N 0.6 2.4 -2.0
S -0.3 2.5 -0.5
H -2.1 -0.7 3.4
H -2.3 -1.5 1.8
H 0.2 0.1 2.7
H -1.3 -0.3 0.0
H -1.1 -2.1 3.0
H 1.2 -1.7 -0.8
H 1.2 1.2 0.9
H -0.2 0.5 -2.4
H 1.5 0.8 -2.9
H 1.5 2.8 -1.9

Bond lengths, start to saddle to product (Å; atoms in order): C3-O4 1.42, 2.31, 4.20; N5-H15 1.02, 1.22, 4.98; C1-H15 3.81, 1.41, 1.09